Loss of hydrogen, calculated barrier (electronic energies, gas phase; closed-shell steps only; from a machine-learned potential)

barrier in kcal/mol
COP(=O)(OC)OCS | COP(=O)(OC)OC=S.[H][H] | 85.2 ± 0.6
COP(=O)(OC)OCO | COP(=O)(OC)OC=O.[H][H] | 95.9 ± 0.6
CB(C)O | CB1CO1.[H][H] | 118.3 ± 2.0
CP/C=C(\O)C(C)C | C/P=C\C(=O)C(C)C.[H][H] | 48.5 ± 0.6
CN/C(C)=C(/C)[SiH](C)C | C=C(/C(C)=N/C)[SiH](C)C.[H][H] | 85.0 ± 0.7
C/C(=C\O)NO | C=C(C=O)NO.[H][H] | 65.7 ± 0.5
CC(=S)CC(O)[SiH3] | CC(=S)CC1O[SiH2]1.[H][H] | 65.7 ± 0.5
C=C(C)C(O)F | C=C(C)C(=O)F.[H][H] | 86.4 ± 0.4
C/C=C(\N)C#CBr | C=CC(=N)C#CBr.[H][H] | 65.7 ± 0.5
COP(=O)(OC)OCCO | COP(=O)(OC)OCC=O.[H][H] | 97.0 ± 0.7